Calculated reactions (gas phase, no zero-point energy; relative to separate molecules; closed-shell steps only)

From C=CB(C)C(N)(P)OCC
  C=C[BH-](C)PC(=[NH2+])OCC   Ea = 1.18 ± 0.03 eV
  C=C[B-]1(C)PC1([NH3+])OCC   Ea = 1.71 ± 0.03 eV
  C=C[BH-](C)/[NH+]=C(\P)OCC   Ea = 2.23 ± 0.03 eV
From N=CCC=C=O.OCC1CC=N1
  N=CC[C@H](C=O)[C@@H]1CC(CO)=N1   Ea = 1.82 ± 0.04 eV  (addition)
  N=CC[C@H](C=O)[C@H]1CC(CO)=N1   Ea = 1.93 ± 0.04 eV  (addition)
  O=C=CC[CH-][NH+]1C=NC(CO)C1   Ea = 2.63 ± 0.04 eV
From CC1=CC[C@H]1[C@@H](C)C#N
  C=C/C(C)=C/C(C)C#N   Ea = 1.57 ± 0.03 eV  (ring opening)
  C=C/C(C)=C\C(C)C#N   Ea = 1.76 ± 0.03 eV  (ring opening)
From N#C[C@H]1N[C@@H]1S
  N#CC(N)C=S   Ea = 1.50 ± 0.02 eV
  N#CCNC=S   Ea = 2.71 ± 0.02 eV
From O=C=C=C(O)[SiH]1CS1
  O=C=C1C(=O)[SiH]1CS   Ea = 1.53 ± 0.02 eV
  O=C=CC(=O)[SiH]1CS1   Ea = 1.55 ± 0.02 eV  ([1,3] hydrogen shift)
  C1[SiH-][SH+]1.O=C=C=C=O   Ea = 1.91 ± 0.02 eV
  O=C1CS[SiH]2C(O)=C12   Ea = 2.21 ± 0.03 eV
  O=C(C#CO)[SiH]1CS1   Ea = 2.43 ± 0.03 eV  ([1,5] hydrogen shift)
From C[C@H]1OC(=O)[C@](C)(F)O1
  C=C1OC(C)OC1=O.F   Ea = 2.37 ± 0.03 eV  (loss of hydrogen fluoride)
  CC1(F)OC1=O.CC=O   Ea = 2.59 ± 0.03 eV  (loss of acetaldehyde)
  C=COC(C)(F)C(=O)O   Ea = 2.68 ± 0.03 eV
  CC(=O)OC(C)(F)C=O   Ea = 3.20 ± 0.03 eV
From CS[C@]1(ON)C[C@H](P)C(=O)O1
  CS[C@]1(ON)C[C@@H]2P[C@]2(O)O1   Ea = 2.20 ± 0.03 eV
  CS[C@@]12C[C@H](P)[C@@](O)(NO1)O2   Ea = 2.35 ± 0.03 eV
  CS[C@@](O)(C[C@@H]1PC1=O)ON   Ea = 2.78 ± 0.03 eV
  CSC1=CC(P)C(=O)O1.NO   Ea = 2.89 ± 0.03 eV
  CSC1(ON)CC(P)=C(O)O1   Ea = 3.38 ± 0.03 eV  ([1,3] hydrogen shift)
  CSC1(CCP)ONC(=O)O1   Ea = 3.55 ± 0.03 eV
  CSC(CC=P)(ON)OC=O   Ea = 3.72 ± 0.09 eV
From C=NC(=O)C(C)(C)F
  C=C(C)F.CN=C=O   Ea = 2.39 ± 0.02 eV
  C=NC(=O)C(=C)C.F   Ea = 2.53 ± 0.02 eV  (loss of hydrogen fluoride)
  C#N.CC(C)(F)C=O   Ea = 3.27 ± 0.02 eV  (loss of hydrogen cyanide)
From NPC(N)(N)N
  N.NP=C(N)N   Ea = 2.16 ± 0.02 eV  (loss of ammonia)
  N[P-]C(N)(N)[NH3+]   Ea = 2.20 ± 0.02 eV  ([1,3] hydrogen shift)
  N.N=C(N)PN   Ea = 2.38 ± 0.02 eV  (loss of ammonia)
  N=PC(N)(N)N.[H][H]   Ea = 3.64 ± 0.02 eV  (loss of hydrogen)
From CCN(C)C(C)(S)Cl
  CCN(C)C(C)=S.Cl   Ea = 0.37 ± 0.02 eV  (loss of hydrogen chloride)
  CC[NH+](C)C(C)([S-])Cl   Ea = 1.39 ± 0.02 eV  ([1,3] hydrogen shift)
  C=C.CNC(C)(S)Cl   Ea = 3.29 ± 0.02 eV  (loss of ethylene)
  C.CCN(C)C(=S)Cl   Ea = 3.52 ± 0.03 eV  (loss of methane)
From C/N=c1/[nH]ccc(=O)o1
  CNc1nccc(=O)o1   Ea = 1.75 ± 0.03 eV  ([1,3] hydrogen shift)
From C[Si@H](O)[C@@H](F)[C@@](C)(N)O
  CC(=O)[C@H](F)[Si@H](C)O.N   Ea = 1.63 ± 0.03 eV  (loss of ammonia)
  CC(=N)[C@H](F)[Si@H](C)O.O   Ea = 2.40 ± 0.03 eV  (loss of water)
  C=C(N)[C@H](F)[Si@H](C)O.O   Ea = 2.62 ± 0.03 eV  (loss of water)